Computed reactions, easiest found (electronic energies, gas phase; relative to the pair in contact; products in contact; closed-shell steps only; machine-learned potential, ±0.7 kcal/mol)

CC#[O+].FC(F)(F)C1CS1
- CC(=O)F.FC1(F)C2C[S+]21: barrier 20 kcal/mol, ΔE 9 kcal/mol
- C/C=[O+]/[C@H]1S[C@H]1C(F)(F)F: barrier 43 kcal/mol, ΔE 7 kcal/mol

C=C[O-].FC(F)(F)C1CS1
- C=COCC([S-])C(F)(F)F: barrier 10 kcal/mol, ΔE -17 kcal/mol
- O=CCCC([S-])C(F)(F)F: barrier 11 kcal/mol, ΔE -37 kcal/mol
- C=C([S-])C(F)(F)F.C=CO: barrier 32 kcal/mol, ΔE -21 kcal/mol
- C=COC(C[S-])C(F)(F)F: barrier 42 kcal/mol, ΔE -11 kcal/mol
- C=COC(F)(F)C1CS1.[F-]: barrier 46 kcal/mol, ΔE 14 kcal/mol

C1O[C@H]1[C@H]1CS1.[OH-]
- C1S[C-]1C1CO1.O: barrier 5 kcal/mol, ΔE 2 kcal/mol
- O.[CH-]1S[C@H]1[C@H]1CO1: barrier 7 kcal/mol, ΔE 3 kcal/mol
- O[C@@H](C[S-])[C@H]1CO1: barrier 7 kcal/mol, ΔE -40 kcal/mol
- [O-]COCC1CS1: barrier 54 kcal/mol, ΔE -28 kcal/mol

CP(C)C1CS1.[CH2-]C#N
- CP(C)C([S-])CCC#N: barrier 7 kcal/mol, ΔE -46 kcal/mol
- CP(C)C(C[S-])CC#N: barrier 10 kcal/mol, ΔE -38 kcal/mol
- CC#N.CP(C)[C-]1CS1: barrier 13 kcal/mol, ΔE 5 kcal/mol
- CC#N.CP(C)C1[CH-]S1: barrier 18 kcal/mol, ΔE 12 kcal/mol
- CC#N.[CH2-]P(C)C1CS1: barrier 20 kcal/mol, ΔE 14 kcal/mol

O=N[O-].c1coc(C2CS2)c1
- O=NOCC([S-])c1ccco1: barrier 15 kcal/mol, ΔE -1 kcal/mol
- O=NOC(C[S-])c1ccco1: barrier 16 kcal/mol, ΔE 3 kcal/mol
- O=NOC1C=C/C(=C/C[S-])O1: barrier 27 kcal/mol, ΔE 16 kcal/mol
- O=NOC1C=CO/C1=C\C[S-]: barrier 31 kcal/mol, ΔE 23 kcal/mol
- O=C/C=C\C#CC[S-].O=NO: barrier 54 kcal/mol, ΔE 32 kcal/mol

C1CS1.[N-]=[N+]=[N-]
- [N-]=[N+]=NCC[S-]: barrier 12 kcal/mol, ΔE -3 kcal/mol
- C=C.[N-]=NN=S: barrier 28 kcal/mol, ΔE 20 kcal/mol

CC#[O+].c1ccc(C2CS2)cc1
- CC(=[OH+])[C@H]1C=C=CC=C1[C@@H]1CS1: barrier 80 kcal/mol, ΔE 52 kcal/mol

NC(=O)C1CS1.[NH4+]
- N.[NH3+]C(=O)C1CS1: barrier 20 kcal/mol, ΔE 19 kcal/mol